Computed reactions, easiest found (gas phase, no zero-point energy; reactants and products apart; closed-shell steps only)

# CC(=O)OC(O)S
* CC(=O)O.O=CS, barrier 72 ± 2 kJ/mol, ΔE = 12 ± 2 kJ/mol
* CC(=O)O.OC=S, barrier 83 ± 2 kJ/mol, ΔE = 16 ± 2 kJ/mol
* CC(=O)OC=O.S, barrier 188 ± 2 kJ/mol, ΔE = 36 ± 2 kJ/mol
* CC(=O)S.O=CO, barrier 192 ± 2 kJ/mol, ΔE = 12 ± 2 kJ/mol

---

# N#CCOC(=N)CC#N
* C=C=NNC(=O)CC#N, barrier 258 ± 3 kJ/mol, ΔE = 113 ± 3 kJ/mol
* C=C=N.N#CCOC#N, barrier 276 ± 3 kJ/mol, ΔE = 227 ± 3 kJ/mol
* N#CC1OC(=N)CC1=N, barrier 395 ± 3 kJ/mol, ΔE = 11 ± 3 kJ/mol
* N=C1CC(=N)OC=C=N1, barrier 425 ± 3 kJ/mol, ΔE = 186 ± 3 kJ/mol
* CC#N.N#CCOC#N, barrier 438 ± 3 kJ/mol, ΔE = 111 ± 3 kJ/mol

---

# [BH3-]O[N+](=O)C1=CCC1
* BO[N+]([O-])=C1CCC1, barrier 61 ± 2 kJ/mol, ΔE = -173 ± 2 kJ/mol

---

# C#CC(=C)OC.CC1(F)CSS1
* C#C/C(CSC(C)(F)C[S-])=[O+]/C, barrier 184 ± 9 kJ/mol, ΔE = 118 ± 9 kJ/mol

---

# OC(S)c1ccc(C(F)(F)F)cc1
* FC(F)(F)c1ccc(C=S)cc1.O, barrier 182 ± 4 kJ/mol, ΔE = 37 ± 4 kJ/mol
* O=Cc1ccc(C(F)(F)F)cc1.S, barrier 184 ± 4 kJ/mol, ΔE = 38 ± 4 kJ/mol
* FC(F)(F)c1ccccc1.OC=S, barrier 315 ± 4 kJ/mol, ΔE = 45 ± 4 kJ/mol

---

# CO[C@H](C)[C@H](C)[C@H](O)CN
* C/C=C(/C)C(O)CN.CO, barrier 306 ± 3 kJ/mol, ΔE = 70 ± 3 kJ/mol
* CO[C@H](C)[C@H](C)[C-](O)C[NH3+], barrier 307 ± 3 kJ/mol, ΔE = 295 ± 3 kJ/mol
* CCC(C)OC.NCC=O, barrier 388 ± 3 kJ/mol, ΔE = 67 ± 3 kJ/mol
* CN.CO[C@H](C)[C@H](C)C=O, barrier 390 ± 3 kJ/mol, ΔE = 74 ± 3 kJ/mol